[1,5] shift of a group, calculated barrier and reaction energy (gas phase, electronic energies; closed-shell steps only; machine-learned potential, ±0.03 eV)

(barrier, reaction energy; eV)
CC1C(O)=NC(N)=C1Cl | CC1(O)C=C(Cl)C(N)=N1 | 1.93 | 0.15
CC(=N)C1(NO)CSC1 | CC1=[NH+]CC1(C[S-])NO | 2.48 | 1.91
CC1C(O)=NC(N)=C1Cl | CC1(Cl)C=C(O)N=C1N | 2.68 | -0.04
C=C1N=C[C@H](N)[C@@H]1C | CC1C/C1=N/C=C/N | 3.07 | 1.46
CSC(C)=C=C=N | CNC#CC(C)=S | 3.42 | 0.18
C=C1N=C(C)C1(F)F | CC1=C(F)C(CF)=N1 | 3.98 | 1.73